Computed reactant, transition state and product (electronic energies, gas phase; machine-learned potential, ±1.4 kcal/mol)

COC[C@@]12C[C@@H]1[C@@H](N)C2 → C=C(C/C=C/N)COC

Reactant (Å):
C -0.307 2.689 1.253
O 0.503 2.448 0.125
C -0.023 1.449 -0.728
C -0.080 0.091 -0.109
C 1.129 -0.771 0.247
C 0.369 -2.032 -0.286
N 0.904 -2.674 -1.470
C -0.829 -1.148 -0.610
C -1.278 -0.430 0.624
H -0.319 1.837 1.935
H -1.338 2.912 0.954
H 0.109 3.553 1.764
H 0.641 1.440 -1.593
H -1.027 1.735 -1.069
H 1.430 -0.760 1.295
H 1.994 -0.556 -0.381
H 0.173 -2.804 0.459
H 1.111 -1.978 -2.178
H 1.776 -3.141 -1.256
H -1.461 -1.263 -1.478
H -2.179 0.158 0.514
H -1.155 -0.901 1.592

Transition state (Å), 56.6 kcal/mol above it:
C -0.409 2.808 1.016
O 0.370 2.516 -0.123
C -0.049 1.343 -0.787
C 0.109 0.077 0.020
C 1.451 -0.208 0.552
C 0.017 -2.441 -0.431
N 0.786 -2.774 -1.545
C -0.677 -1.135 -0.477
C -1.062 -0.454 0.800
H -0.273 2.061 1.801
H -1.473 2.859 0.761
H -0.083 3.777 1.382
H 0.573 1.286 -1.682
H -1.096 1.441 -1.103
H 1.588 -0.600 1.547
H 2.327 0.042 -0.029
H -0.484 -3.285 0.030
H 1.374 -2.024 -1.875
H 1.313 -3.628 -1.450
H -1.343 -0.964 -1.322
H -1.973 0.126 0.796
H -0.841 -0.967 1.726

Product (Å), at -12.6 kcal/mol:
C 0.059 3.392 0.854
O 0.723 2.597 -0.106
C 0.030 1.405 -0.385
C 0.221 0.311 0.635
C 1.164 0.376 1.573
C -0.167 -2.820 -0.944
N -0.130 -3.567 -2.124
C -0.612 -1.567 -0.823
C -0.713 -0.865 0.502
H -0.064 2.863 1.801
H -0.926 3.699 0.487
H 0.670 4.276 1.013
H 0.390 1.059 -1.354
H -1.046 1.610 -0.495
H 1.292 -0.427 2.286
H 1.824 1.228 1.638
H 0.141 -3.372 -0.063
H -0.173 -3.009 -2.962
H 0.633 -4.221 -2.169
H -0.925 -1.028 -1.711
H -1.739 -0.509 0.647
H -0.507 -1.576 1.305

Changing bonds at start, saddle and product (Å; atoms numbered as listed): C4–C8 1.53, 1.53, 2.52; C5–C6 1.57, 2.83, 4.28